Calculated relative energies of isomers, kcal/mol (electronic energies, gas phase; best shapes found; from a machine-learned potential)

CC/C=C/N < C=CC(C)N < C/C=C/CN < C=CCCN < CCC1CN1 < C/C=[C-]/C[NH3+]
0.0, 3.2 ± 0.3, 3.7 ± 0.3, 5.2 ± 0.3, 13.8 ± 0.3, 75.0 ± 0.4

---

CC1(N)CCC(S)=C([SiH3])O1 < C[C@@]1(N)CCC(=S)[C@@H]([SiH3])O1 < CCC(=S)C([SiH3])OC(C)=N < CC(=N)CCC(=S)C(O)[SiH3] < C=C[C@@](C)(N)O[C@H]([SiH3])C=S
0.0, 4.8 ± 0.7, 13.2 ± 0.7, 14.7 ± 0.7, 32.1 ± 0.7